Calculated reaction energies (gas phase, electronic energies; reactants and products apart; closed-shell steps only; machine-learned potential)

reactant: C=NCC(=N)F.NN=C=C(N)O
product: CN(CC(=N)F)/C(=N\N)C(N)=O
reaction energy: -70.0 ± 0.8 kcal/mol

---

reactant: C#CCC(O)O.FC[BH-]1C[SH+]1
product: C=C(CC(O)O)[S+]1C[BH-]1CF
reaction energy: -35.0 ± 0.8 kcal/mol

---

reactant: CC#CC(=N)C(=O)OC
product: C/C=C1N=C/1C(=O)OC
reaction energy: 24.7 ± 0.6 kcal/mol

---

reactant: NC1=C2CCOC2CC1
product: NC12CCC=C1CCO2
reaction energy: -0.3 ± 0.6 kcal/mol

reactant: NC1=C2CCOC2CC1
product: N=C1CC[C@@H]2OCC[C@H]12
reaction energy: -7.2 ± 0.6 kcal/mol

reactant: NC1=C2CCOC2CC1
product: N[C@@]12CC[C@@]13OCC[C@@H]23
reaction energy: 30.5 ± 0.7 kcal/mol

reactant: NC1=C2CCOC2CC1
product: [NH3+]C1=C2CCOC2C[CH-]1
reaction energy: 70.0 ± 0.6 kcal/mol

---

reactant: C[BH2-]O[P+](O)(O)OC(=O)CC1CC1
product: CBOP(=O)(O)O.O=CCC1CC1
reaction energy: -17.1 ± 0.9 kcal/mol

---

reactant: CC(=O)OC1(C)CCC=C1C
product: CC(=O)OC1CCC(C)=C1C
reaction energy: -1.5 ± 0.4 kcal/mol

reactant: CC(=O)OC1(C)CCC=C1C
product: C=C1CCC=C1C.CC(=O)O
reaction energy: 13.2 ± 0.5 kcal/mol

reactant: CC(=O)OC1(C)CCC=C1C
product: COC1(C)CCC=C1C.[C-]#[O+]
reaction energy: 28.4 ± 0.4 kcal/mol

---

reactant: C/C=C(/CN)OC(C)C
product: C=CC.CCC(=O)CN
reaction energy: 5.3 ± 0.6 kcal/mol

reactant: C/C=C(/CN)OC(C)C
product: C/C=C/CN.CC(C)=O
reaction energy: 4.0 ± 0.6 kcal/mol

---

reactant: C/C(=C1\OP1)N(C)SN
product: C/C(=C1\[OH+][P-]1)N(C)SN
reaction energy: 39.3 ± 2.1 kcal/mol

---

reactant: C[NH+]1[BH2-]C(=O)C1
product: CNC[BH2-]C#[O+]
reaction energy: -1.3 ± 0.4 kcal/mol

reactant: C[NH+]1[BH2-]C(=O)C1
product: BNC.C=C=O
reaction energy: -3.7 ± 0.4 kcal/mol

reactant: C[NH+]1[BH2-]C(=O)C1
product: CN1BC(=O)C1.[H][H]
reaction energy: 13.3 ± 0.4 kcal/mol

reactant: C[NH+]1[BH2-]C(=O)C1
product: BN(C)CC=O
reaction energy: -18.7 ± 0.4 kcal/mol

reactant: C[NH+]1[BH2-]C(=O)C1
product: C[NH+](C)[BH-]=C=O
reaction energy: 14.6 ± 0.4 kcal/mol

reactant: C[NH+]1[BH2-]C(=O)C1
product: C[NH+]1[BH2-]C(O)=C1
reaction energy: 7.7 ± 0.4 kcal/mol

---

reactant: C1=NNS1.C=C(O)CP
product: C[C@@](O)(CP)[C@H]1N=NS1
reaction energy: -25.8 ± 0.6 kcal/mol

---

reactant: CC(=N)C(C)NO
product: C/C=C(\C)N.N=O
reaction energy: 34.4 ± 0.5 kcal/mol

reactant: CC(=N)C(C)NO
product: C/C=C(/C)N.N=O
reaction energy: 33.1 ± 0.5 kcal/mol

reactant: CC(=N)C(C)NO
product: C[C@@H]1NO[C@@]1(C)N
reaction energy: 6.2 ± 0.5 kcal/mol

reactant: CC(=N)C(C)NO
product: C[C@@H]1N(O)[C@@]1(C)N
reaction energy: 12.4 ± 0.5 kcal/mol

reactant: CC(=N)C(C)NO
product: CC(=N)C(C)=N.O
reaction energy: -29.6 ± 0.5 kcal/mol

reactant: CC(=N)C(C)NO
product: CC(=N)O.CC=N
reaction energy: -27.5 ± 0.5 kcal/mol

reactant: CC(=N)C(C)NO
product: CNC(O)C(C)=N
reaction energy: -26.9 ± 0.5 kcal/mol

---

reactant: C=N/C(C)=C\Cl.O=C1CC=CS1
product: CC1=NC[C@@H]2CC(=O)S[C@@H]2[C@@H]1Cl
reaction energy: -45.7 ± 0.8 kcal/mol

reactant: C=N/C(C)=C\Cl.O=C1CC=CS1
product: CC1=NC[C@@H]2SC(=O)C[C@@H]2[C@H]1Cl
reaction energy: -47.6 ± 0.8 kcal/mol